Partners for O=C=NCC=O: lowest calculated barriers found (gas phase, no zero-point energy; reactants and products apart; from a machine-learned potential, ±3 kJ/mol)

hydrogen cyanide: N=CO/C=C/N=C=O, barrier 164 kJ/mol, ΔE -9 kJ/mol
formic acid: O=C=NCC(O)OC=O, barrier 44 kJ/mol, ΔE -56 kJ/mol
hydrogen chloride: O=CCNC(=O)Cl, barrier 103 kJ/mol, ΔE -64 kJ/mol
vinyl alcohol: O=C=NCC(O)CC=O, barrier 53 kJ/mol, ΔE -109 kJ/mol
acetic acid: CC(=O)OC(O)CN=C=O, barrier 30 kJ/mol, ΔE -56 kJ/mol
nitrone: C=NC.O=CCN1OC1=O, barrier 172 kJ/mol, ΔE 102 kJ/mol
methanethiol: CSC(=O)NCC=O, barrier 135 kJ/mol, ΔE -94 kJ/mol
trimethylamine: CN(C)C.O=C=N/C=C\O, barrier 67 kJ/mol, ΔE 16 kJ/mol
formonitrile oxide: O=C=NCC1OC=NO1, barrier 53 kJ/mol, ΔE -150 kJ/mol
1,3-butadiene: C=C=CCC(O)CN=C=O, barrier 168 kJ/mol, ΔE -16 kJ/mol
furan: O=C=NC[C@@H]1O[C@@H]2C=C[C@H]1O2, barrier 92 kJ/mol, ΔE 12 kJ/mol